Computed reactant, transition state and product (electronic energies, gas phase; ±0.7 kcal/mol)

N=C1CBC(O)(OP)C1 → N=C1C=C(OP)[BH-]([OH2+])C1

Reactant (Å):
N -0.06 1.42 2.67
C -0.16 1.04 1.46
C -1.47 0.62 0.83
B -1.05 -0.36 -0.33
C 0.50 -0.21 -0.48
O 0.35 -1.43 0.37
O 1.36 -0.40 -1.54
P 0.96 -1.25 -2.89
C 0.98 0.87 0.46
H 0.91 1.62 2.90
H -1.92 1.49 0.35
H -2.17 0.27 1.58
H -1.74 -1.05 -1.00
H 0.27 -2.18 -0.22
H 0.47 -2.46 -2.31
H -0.36 -0.78 -3.11
H 1.92 0.61 0.94
H 1.11 1.78 -0.12

Transition state (Å), 25.4 kcal/mol above it:
N -0.03 1.85 2.41
C -0.11 1.13 1.36
C -1.37 0.46 0.86
B -0.81 -0.67 -0.15
C 0.51 0.18 -0.72
O 0.02 -1.60 0.79
O 1.22 0.15 -1.83
P 0.75 -0.75 -3.18
C 1.03 0.77 0.44
H 0.92 2.17 2.56
H -1.95 1.22 0.32
H -1.97 0.10 1.69
H -1.52 -1.26 -0.91
H 0.34 -2.40 0.36
H 0.55 -2.00 -2.54
H -0.63 -0.45 -3.17
H 0.93 -0.56 0.79
H 1.99 1.25 0.49

Product (Å), at -4.9 kcal/mol:
N 0.03 2.05 2.37
C -0.08 1.36 1.30
C -1.26 0.47 1.00
B -0.78 -0.47 -0.20
C 0.56 0.28 -0.66
O -0.21 -1.92 0.56
O 1.40 0.00 -1.73
P 1.01 -1.01 -2.96
C 0.90 1.25 0.21
H 0.90 2.58 2.37
H -2.08 1.10 0.65
H -1.62 -0.03 1.90
H -1.55 -0.94 -0.99
H 0.15 -2.52 -0.10
H 0.57 -2.16 -2.23
H -0.33 -0.62 -3.21
H 0.51 -1.69 1.16
H 1.78 1.87 0.14

Changing bonds at start, saddle and product (Å; atoms numbered as listed): C5-O6 1.49, 2.38, 2.63; C9-H17 1.09, 1.38, 3.11; B4-O6 1.90, 1.56, 1.73; O6-H17 2.64, 1.38, 0.97


C#CC1=NCC(OC(C)C)=C1 → C#Cc1cc(OC(C)C)c[nH]1 ([1,5] hydrogen shift)

Reactant (Å):
C -0.08 5.28 -0.14
C -0.25 4.08 -0.19
C -0.38 2.66 -0.24
N -1.54 2.09 -0.39
C -1.27 0.66 -0.41
C 0.22 0.51 -0.23
O 0.92 -0.64 -0.25
C 0.18 -1.86 -0.04
C 1.03 -2.96 -0.63
C -0.09 -2.05 1.43
C 0.75 1.75 -0.13
H 0.04 6.33 -0.11
H -1.85 0.17 0.37
H -1.59 0.24 -1.37
H -0.76 -1.79 -0.59
H 1.98 -3.01 -0.11
H 0.52 -3.92 -0.52
H 1.21 -2.78 -1.69
H -0.65 -1.21 1.85
H 0.85 -2.14 1.97
H -0.67 -2.96 1.60
H 1.78 2.02 -0.01

Transition state (Å), 36.5 kcal/mol above it:
C -0.15 5.22 0.34
C -0.24 4.04 0.11
C -0.33 2.65 -0.16
N -1.53 2.05 -0.38
C -1.21 0.63 -0.44
C 0.19 0.47 -0.33
O 0.92 -0.66 -0.39
C 0.22 -1.90 -0.25
C 1.14 -2.97 -0.78
C -0.14 -2.12 1.21
C 0.74 1.74 -0.16
H -0.08 6.26 0.55
H -1.75 1.24 0.56
H -1.95 -0.04 -0.84
H -0.69 -1.86 -0.86
H 2.07 -2.97 -0.21
H 0.67 -3.94 -0.69
H 1.38 -2.78 -1.83
H -0.75 -1.31 1.59
H 0.77 -2.18 1.81
H -0.70 -3.05 1.32
H 1.78 1.97 -0.02

Product (Å), at -12.0 kcal/mol:
C -0.25 5.22 0.45
C -0.25 4.02 0.31
C -0.26 2.62 0.15
N -1.43 1.91 0.08
C -1.16 0.58 -0.09
C 0.21 0.44 -0.14
O 0.97 -0.67 -0.33
C 0.27 -1.91 -0.37
C 1.19 -2.89 -1.06
C -0.10 -2.36 1.04
C 0.79 1.72 0.02
H -0.25 6.28 0.57
H -2.34 2.32 0.16
H -1.96 -0.14 -0.16
H -0.64 -1.78 -0.97
H 2.12 -2.98 -0.50
H 0.73 -3.87 -1.12
H 1.43 -2.54 -2.06
H -0.68 -1.61 1.55
H 0.81 -2.55 1.61
H -0.67 -3.29 1.00
H 1.83 1.96 0.03

Bond lengths, start to saddle to product (Å; atoms in order): C5-H13 1.09, 1.29, 2.12; N4-H13 2.09, 1.26, 1.00